Loss of formaldehyde, calculated (electronic energies, gas phase; closed-shell steps only; machine-learned potential)

barrier in kJ/mol
C=CC(NN)(OC)ON | C/C=C(/NN)ON.C=O | 176 ± 3
COC(C)C(N)=C=C(C)O | C/C=C(N)\C=C(\C)O.C=O | 186 ± 3
N=CC1=CC1(O)NCO | C=O.N=CC1=CC1(N)O | 189 ± 3
C/C=C(CCO)/N=C/Cl | C=C(CC)/N=C/Cl.C=O | 189 ± 3
N=CC(F)(CO)CO | C=O.N/C=C(/F)CO | 213 ± 2
CN(C#CC#N)CO | C=O.CNC#CC#N | 223 ± 2
CNOCOC=S | C=O.CNSC=O | 241 ± 9
C=C/C(Br)=C(\C)SCOC | C=CC(C)(Br)C(C)=S.C=O | 345 ± 9
CCC(C)(CC)CO | C=O.CCC(C)CC | 384 ± 1
CB[C@H](CCl)[C@@H](C)CO | C=O.CBC(CC)CCl | 385 ± 3
C=C(CO)[C@H]1O[C@@]1(C)F | C=C[C@H]1O[C@@]1(C)F.C=O | 393 ± 3
CCC[C@H](CO)[C@](C)(N)F | C=O.CCCCC(C)(N)F | 393 ± 3
COCNC(=O)C(N)CCO | C=O.COCNC(=O)C(C)N | 401 ± 3
CC(Cl)C(C)(C)CO | C=O.CC(C)C(C)Cl | 405 ± 2
COC(C)(C)COC=N | C=O.COC(C)(C)C=N | 455 ± 9